Calculated barriers (gas phase, electronic energies; relative to the pair in contact; ±0.5 kcal/mol)

Start: C=CCC=N.C=[NH2+]

| product | barrier (kcal/mol) |
|---|---|
| C=CCC=[NH2+].C=N | 0.8 |
| C=CC/C=[NH+]\CN | 13.8 |
| CC(C=[NH2+])CC=N | 41.4 |

Start: CC(=N)c1ccc(C)cc1.[OH-]

| product | barrier (kcal/mol) |
|---|---|
| CC(=N)c1[c-]cc(C)cc1.O | 6.5 |

Start: C#CCC=N.[Cl-]

| product | barrier (kcal/mol) |
|---|---|
| C=C=CC=N.[Cl-] | 27.0 |
| N=CCCl.[C-]#C | 59.0 |
| N=CCl.[CH-]=C=C | 59.2 |
| [Cl-].c1cc[nH]c1 | 64.4 |

Start: C=[NH2+].CC(=N)Br

| product | barrier (kcal/mol) |
|---|---|
| C=N.CC(=[NH2+])Br | 0.9 |
| C/C(Br)=[NH+]\CN | 11.2 |
| CC#[NH+].NCBr | 17.4 |

Start: CC(=N)C1CO1.[OH-]

| product | barrier (kcal/mol) |
|---|---|
| C/C([NH-])=C1/CO1.O | 5.0 |
| C=C([NH-])C1CO1.O | 6.8 |
| CC(=N)C([O-])CO | 7.7 |
| CC(=N)C(O)C[O-] | 11.3 |
| COC([O-])C(C)=N | 56.0 |

Start: COC(=O)C(C)=N.[NH4+]

| product | barrier (kcal/mol) |
|---|---|
| COC(=O)C(C)=[NH2+].N | 8.0 |
| CO/C(O)=C(\C)N[NH3+] | 73.0 |

Start: CN(C)CC=N.C[O-]

| product | barrier (kcal/mol) |
|---|---|
| CN(C)/C=C/[NH-].CO | 5.9 |

Start: N=CCOC(F)(F)F.[Br-]

| product | barrier (kcal/mol) |
|---|---|
| N=CCBr.[O-]C(F)(F)F | 22.2 |
| C=CNBr.[O-]C(F)(F)F | 49.0 |
| CC#N.F.O=C(F)F.[Br-] | 50.0 |
| N=CCOC(F)(F)Br.[F-] | 64.1 |

Start: COCC(C)=N.[Cl-]

| product | barrier (kcal/mol) |
|---|---|
| CC(=N)CCl.C[O-] | 50.4 |

Start: CC(=N)CC#N.[Br-]

| product | barrier (kcal/mol) |
|---|---|
| CC(=N)C=C=N.[Br-] | 37.8 |
| CC(=N)Br.[CH2-]C#N | 66.4 |
| C=C(C)NBr.[C-]#N | 85.6 |

Start: CS(=O)CC=N.[Cl-]

| product | barrier (kcal/mol) |
|---|---|
| CS[O-].N=CCCl | 35.5 |
| CCl.N=CCS[O-] | 37.6 |
| C=S(C)[O-].N=CCl | 60.5 |
| C=CNCl.CS[O-] | 67.3 |

Start: CC(=N)CCO.[CH2-]C#N

| product | barrier (kcal/mol) |
|---|---|
| CC#N.CC(=N)CC[O-] | 3.2 |
| C[C-](CCO)NCC#N | 48.8 |
| C#C[N-]C(C)(N)CCO | 54.3 |